Computed reactions, easiest found (gas phase, no zero-point energy; products apart; closed-shell steps only; from a machine-learned potential)

Reactant: c1ccc(CC2CSCS2)cc1
Product: [CH2-][S+]1SCC1Cc1ccccc1
Barrier: 69.2 ± 2.2 kcal/mol
Reaction energy: 44.3 ± 0.8 kcal/mol

Reactant: c1ccc(CC2CSCS2)cc1
Product: [CH2-][S+]1CC(Cc2ccccc2)S1
Barrier: 69.9 ± 2.2 kcal/mol
Reaction energy: 44.0 ± 0.8 kcal/mol

Reactant: c1ccc(CC2CSCS2)cc1
Product: C1SS1.C=CCc1ccccc1
Barrier: 73.2 ± 2.2 kcal/mol
Reaction energy: 38.1 ± 0.8 kcal/mol

Reactant: c1ccc(CC2CSCS2)cc1
Product: C=S.c1ccc(CC2CS2)cc1
Barrier: 74.6 ± 2.2 kcal/mol
Reaction energy: 42.5 ± 0.8 kcal/mol